Calculated relative energies of isomers, kcal/mol (gas phase, no zero-point energy; best shapes found; ±0.7 kcal/mol)

isomer,energy
OCCCCc1cccs1,0.0
C1=C[C@@H]2OCCCC[C@H]2S1,11.6
OCCC/C=C1/C=CCS1,13.7
OCC[C@@H]1C[C@]12C=CCS2,26.7
C=C=CC(=S)CCCCO,43.9
OCCCC=C=C/C=C\S,48.1

isomer,energy
CC1(C)CCCC1C=N,0.0
C=C(C)/C(=C\N)CCC,14.8
C=C(C)C(C=N)CCC,15.8